Reactions found by calculation (gas phase, electronic energies; relative to separate molecules; from a machine-learned potential, ±4 kJ/mol)

reactant: CC1=NO[C:3]1=[NH:4].O=C=[C:1]=C[NH:2]O
product: CC1=NO[C:3]1([C:1](=C=O)/C=[N:2]\O)[NH2:4]
bonds: broken N2–H5; formed C1–C3, H5–N4
barrier: 93 kJ/mol
reaction energy: -153 kJ/mol

reactant: N=C1O[N:4]=C1[CH3:3].O=C=[C:1]=[CH:2]NO
product: N=C1O[N:4]([CH:2](NO)[CH:1]=C=O)C1=[CH2:3]
bonds: broken C3–H5; formed C1–H5, C2–N4
barrier: 141 kJ/mol
reaction energy: -65 kJ/mol